Loss of chloride, calculated (gas phase, no zero-point energy; products in contact; closed-shell steps only)

barrier, reaction energy in kcal/mol
COCCC(=O)CCl | C[O+]1CCC(=O)C1.[Cl-] | 72.6 ± 0.6 | 45.9 ± 0.6
N[C@H](O)[C@@H]1C[C@@](O)(Cl)O1 | [Cl-].[NH2+]=CC(O)CC(=O)O | 48.9 ± 0.7 | -2.2 ± 0.7
C[C@H]1C=C(Cl)[C@@H](N)C1 | CC1C=CC(=[NH2+])C1.[Cl-] | 101.4 ± 2.1 | -1.4 ± 0.6
CC[C@H]1N(N)[C@]1(C)Cl | CC[C@H]1N2[NH2+][C@@]12C.[Cl-] | 64.9 ± 0.6 | 54.1 ± 0.6
CNN1CC(=O)OC1(Cl)NC | C/N=C1\OC(=O)C[NH+]1NC.[Cl-] | 58.2 ± 0.8 | 29.7 ± 0.8